[R]C=CC(=O)OC with silane (addition): calculated barriers for 9 substituents R (electronic energies, gas phase; relative to separate molecules; lowest routes found; ±0.7 kcal/mol)

R = oxiranyl: COC(=O)/C=C/C1CO1.[SiH4] → COC(=O)[C@@H]([SiH3])C[C@@H]1CO1

barrier, kcal/mol
C=CC(=O)OC.[SiH4] → COC(=O)C(C)[SiH3]: 46.9
COC(=O)/C=C/CC(C)=O.[SiH4] → COC(=O)C([SiH3])CCC(C)=O: 48.4
COC(=O)/C=C/SC.[SiH4] → COC(=O)C([SiH3])CSC: 48.9
COC(=O)/C=C/C(F)F.[SiH4] → COC(=O)C([SiH3])CC(F)F: 49.5
C=CC/C=C/C(=O)OC.[SiH4] → C=CCCC([SiH3])C(=O)OC: 49.7
COC(=O)/C=C/[SiH3].[SiH4] → COC(=O)C([SiH3])C[SiH3]: 49.8
COC(=O)/C=C/CF.[SiH4] → COC(=O)C([SiH3])CCF: 50.2
COC(=O)/C=C/C1CO1.[SiH4] → COC(=O)[C@@H]([SiH3])C[C@@H]1CO1: 51.2
COC/C=C/C(=O)OC.[SiH4] → COCCC([SiH3])C(=O)OC: 51.6